Calculated relative energies of isomers, kcal/mol (electronic energies, gas phase; best shapes found)

C=C(CCC)CNC < CCCC1(C)CNC1 < CCC[NH+]1C[C-](C)C1
0.0, 1.3 ± 0.6, 71.3 ± 0.6

C=CCB(OCN)N(C)C < C=CC[B-](O)(CN)[N+](=C)C < C[N+]12CCCC[B-]1(CN)O2 < C[N+]1(C)O[B-]12CCCNC2 < C=CC[B-]1(CN)O[N+]1(C)C
0.0, 22.1 ± 0.7, 40.6 ± 0.7, 46.3 ± 0.7, 58.1 ± 0.7

CO[Si@@](N)(O)[C@H]1C[SiH2]1 < CO[SiH]1CC[SiH2]ON1 < CO[Si@@H](NO)[C@H]1C[SiH2]1
0.0, 38.3 ± 0.6, 89.1 ± 0.6

O=C1OC(Cl)=NN=CC1Cl < O=C1C=CN=NC(Cl)(Cl)O1 < O=C=CC(Cl)/N=N\C(=O)Cl < OC1=C=CN=NC(Cl)(Cl)O1
0.0, 18.2 ± 0.7, 21.4 ± 0.7, 65.9 ± 0.7

CCCC(=O)C/C(Br)=C\C#N < CC/C=C(/O)C/C(Br)=C\C#N < C=C(Br)C=C=NC(=O)CCC < CCCC(=O)/C=C(\Br)C=C=N
0.0, 10.8 ± 0.8, 21.8 ± 0.8, 24.2 ± 0.8

C=C(OC)C(N)=C(C)C < C=C(C)/C(N)=C(\C)OC < COC1=C(N)C(C)(C)C1 < C=C([O-])C(=[NH2+])C(C)(C)C < C=[O+][C-](C)C(N)=C(C)C
0.0, 2.4 ± 0.6, 7.2 ± 0.7, 9.5 ± 0.6, 46.3 ± 0.6

CN[C@@]12CO[C@H](C)N1OCO2 < C/N=C1\COC(C)NOCO1 < CNC12COC(C)[NH+]1O[CH-]O2
0.0, 13.4 ± 0.8, 72.0 ± 0.8

CCC1=C(CN)CCC1F < CC[C@@H]1C(CN)=CC[C@H]1F < C=C(F)C(CC)C(=C)CN < CC[C@@H]1[C@@]2(CN)CC[C@@]12F
0.0, 1.8 ± 0.7, 20.6 ± 0.7, 33.3 ± 0.7

CC(=O)COC=O < O=CCCOC=O < C1O[C@H]2OC[C@@H]1O2
0.0, 4.8 ± 0.3, 19.0 ± 0.3

CC(=C=O)C(N)N < C=C=C(O)C(N)N < C=C1[NH2+]C(N)[C-]1O
0.0, 20.1 ± 0.5, 62.5 ± 0.6